[1,2] hydrogen shift: 6 computed examples (gas phase, electronic energies; closed-shell steps only; ±0.4 kcal/mol)

(barrier, reaction energy; kcal/mol)
COC1CN1 | COC1[CH-][NH2+]1 | 72.4 | 49.5
C1CC(C2CN2)C1 | [CH-]1[NH2+]C1C1CCC1 | 65.9 | 52.4
PC1=C=NC=[NH+][N-]1 | PC1=C=NC=NN1 | 52.4 | -7.0
N#CC1CN1 | N#C[C-]1C[NH2+]1 | 72.6 | 42.3
OC1=NNC=CC1 | OC1=[NH+][N-]C=CC1 | 65.0 | 28.2
FCC1CN1 | FCC1[CH-][NH2+]1 | 66.9 | 51.6